Computed reactions, easiest found (gas phase, electronic energies; reactants and products apart; closed-shell steps only)

**C1N=NCS1**
* C=S.C=[N+]=[N-], activation energy 38.2 ± 0.4 kcal/mol   reaction energy 39.1 ± 0.3 kcal/mol  (retro-[3+2] cycloaddition)
* [H][H].c1nncs1, activation energy 58.1 ± 0.4 kcal/mol   reaction energy 9.0 ± 0.3 kcal/mol  (loss of hydrogen)
* C1=[NH+][N-]CS1, activation energy 61.9 ± 0.4 kcal/mol   reaction energy 20.8 ± 0.4 kcal/mol  ([1,2] hydrogen shift)
* C=[N+]=NC[S-], activation energy 61.9 ± 2.0 kcal/mol   reaction energy 59.8 ± 2.0 kcal/mol  (ring opening)


**C=C(Cl)C(=O)Cl.NC1=CSCO1**
* C[C@@](Cl)(C(=O)Cl)[C@H]1SCOC1=N, activation energy 21.9 ± 0.8 kcal/mol   reaction energy -33.7 ± 0.8 kcal/mol  (addition)
* C=C(C(=O)Cl)C1SCOC1=N.Cl, activation energy 30.6 ± 0.8 kcal/mol   reaction energy -17.6 ± 0.8 kcal/mol
* C=C(Cl)C(O)(Cl)NC1=CSCO1, activation energy 39.4 ± 0.8 kcal/mol   reaction energy -4.7 ± 0.8 kcal/mol  (addition)


**CO[C@@H]1CO[C@](C)(Cl)O1**
* COC(CCl)OC(C)=O, activation energy 62.8 ± 0.6 kcal/mol   reaction energy -10.9 ± 0.6 kcal/mol
* C=C(Cl)OCC(O)OC, activation energy 73.3 ± 0.7 kcal/mol   reaction energy 21.6 ± 0.6 kcal/mol
* CC1(Cl)OC=CO1.CO, activation energy 75.3 ± 0.7 kcal/mol   reaction energy 25.0 ± 0.6 kcal/mol  (loss of methanol)
* C=C(Cl)OC(CO)OC, activation energy 77.3 ± 0.7 kcal/mol   reaction energy 25.2 ± 0.6 kcal/mol
* CC(=O)Cl.COC(C)=O, activation energy 87.8 ± 0.6 kcal/mol   reaction energy -14.1 ± 0.7 kcal/mol


**FC(Br)C1=CC1.O=c1[nH]o[nH]on1Cl**
* O=c1n(Cl)o[nH]on1C1(C(F)Br)CC1, activation energy 44.4 ± 1.0 kcal/mol   reaction energy -49.7 ± 1.0 kcal/mol  (addition)


**C=C=C(C)C1=CCC1(O)F**
* C=C=C(C)C1=CCC1=O.F, activation energy 41.7 ± 0.7 kcal/mol   reaction energy 6.1 ± 0.7 kcal/mol  (loss of hydrogen fluoride)
* C=CC(C)=C=CCC(=O)F, activation energy 42.0 ± 0.7 kcal/mol   reaction energy -23.4 ± 0.7 kcal/mol
* C=C=C(C)/C(C=C)=C(\O)F, activation energy 42.6 ± 0.7 kcal/mol   reaction energy -2.2 ± 0.7 kcal/mol  (ring opening)
* CC1=C(C)C2=CCC2(F)O1, activation energy 70.7 ± 0.7 kcal/mol   reaction energy -6.8 ± 0.7 kcal/mol
* C=C=C(C)/C=C/CC(=O)F, activation energy 71.6 ± 0.7 kcal/mol   reaction energy -24.2 ± 0.7 kcal/mol
* C=C=C(C)/C(=C/C)C(=O)F, activation energy 72.3 ± 0.7 kcal/mol   reaction energy -22.4 ± 0.7 kcal/mol
* C=C=C(C)[C@@]12CC[C@]1(F)O2, activation energy 75.7 ± 0.8 kcal/mol   reaction energy 21.0 ± 0.7 kcal/mol
* C=C/C(C)=C1\C=CC1(O)F, activation energy 83.8 ± 0.7 kcal/mol   reaction energy -8.6 ± 0.7 kcal/mol  ([1,5] hydrogen shift)


**C=C(NC)SC.C=NC(O)(O)Cl**
* C/N=C(\CCNC(O)(O)Cl)SC, activation energy 23.5 ± 0.8 kcal/mol   reaction energy -30.1 ± 0.8 kcal/mol  (addition)
* C/N=C(\CN(C)C(O)(O)Cl)SC, activation energy 36.6 ± 0.8 kcal/mol   reaction energy -25.1 ± 0.8 kcal/mol  (addition)


**C1B2SC12.C1[SiH2]P1**
* C1P[SiH2]C2CB1S2, activation energy 0.7 ± 0.6 kcal/mol   reaction energy -96.8 ± 0.5 kcal/mol


**NCC(N)=C=NO**
* N#CC(=N)CN.O, activation energy 19.1 ± 0.5 kcal/mol   reaction energy -47.5 ± 0.5 kcal/mol  (loss of water)
* N#CC(N)(O)CN, activation energy 19.7 ± 0.5 kcal/mol   reaction energy -62.3 ± 0.5 kcal/mol  ([1,3] shift of a group)
* N#C/C(N)=C/N.O, activation energy 25.3 ± 0.6 kcal/mol   reaction energy -54.4 ± 0.5 kcal/mol  (loss of water)
* NC/C(N)=C\N=O, activation energy 37.9 ± 0.5 kcal/mol   reaction energy -13.4 ± 0.5 kcal/mol  ([1,3] hydrogen shift)


**C=C1NC1(C)CC**
* C=[C-]/[NH+]=C(/C)CC, activation energy 50.7 ± 0.5 kcal/mol   reaction energy 27.5 ± 0.5 kcal/mol  (ring opening)
* C=C(N)/C(C)=C/C, activation energy 52.0 ± 0.5 kcal/mol   reaction energy -23.9 ± 0.5 kcal/mol
* C=C(N)/C(C)=C\C, activation energy 52.9 ± 0.5 kcal/mol   reaction energy -22.4 ± 0.5 kcal/mol
* C=C=NC(C)CC, activation energy 55.2 ± 0.5 kcal/mol   reaction energy -11.9 ± 0.5 kcal/mol
* C=C/N=C(\C)CC, activation energy 69.2 ± 0.6 kcal/mol   reaction energy -20.8 ± 0.5 kcal/mol
* C#CC(C)(N)CC, activation energy 85.5 ± 0.5 kcal/mol   reaction energy -4.4 ± 0.5 kcal/mol


**C/C(O)=C1\PCCS1**
* C/C(O)=C1\[P-]CC[SH+]1, activation energy 62.5 ± 0.6 kcal/mol   reaction energy 56.7 ± 0.6 kcal/mol  (hydrogen shift)
* CCPC(=S)C(C)=O, activation energy 74.9 ± 0.6 kcal/mol   reaction energy 11.7 ± 0.6 kcal/mol
* C=CPC(=S)C(C)O, activation energy 76.5 ± 0.6 kcal/mol   reaction energy 25.0 ± 0.6 kcal/mol
* C.O=C=C1PCCS1, activation energy 93.2 ± 0.6 kcal/mol   reaction energy 20.1 ± 0.6 kcal/mol  (loss of methane)


**NOCN(N)C(O)=C=CS**
* C#CC(=O)N(N)CON.S, activation energy 29.7 ± 0.7 kcal/mol   reaction energy 1.9 ± 0.7 kcal/mol  (loss of hydrogen sulfide)
* NOC[NH+](N)C(O)=C=C[S-], activation energy 35.5 ± 0.7 kcal/mol   reaction energy 26.6 ± 0.7 kcal/mol  ([1,5] hydrogen shift)
* NN1CONC1(O)/C=C/S, activation energy 41.3 ± 0.7 kcal/mol   reaction energy -23.6 ± 0.7 kcal/mol
* NOCN(N)C#CC=S.O, activation energy 52.2 ± 0.7 kcal/mol   reaction energy 19.0 ± 0.7 kcal/mol  (loss of water)
* N.NN(C=O)C(O)=C=CS, activation energy 73.1 ± 0.7 kcal/mol   reaction energy -41.3 ± 0.7 kcal/mol  (loss of ammonia)


**C=C(O)[C@@H](C)[C@@H](C)C(C)C**
* C/C=C(/C)O.CC=C(C)C, activation energy 58.4 ± 0.4 kcal/mol   reaction energy 18.8 ± 0.4 kcal/mol
* CC(=O)[C@@H](C)[C@@H](C)C(C)C, activation energy 60.3 ± 0.4 kcal/mol   reaction energy -9.2 ± 0.4 kcal/mol  ([1,3] hydrogen shift)
* C/C=C(/C)O.C=CC(C)C, activation energy 63.7 ± 0.4 kcal/mol   reaction energy 21.9 ± 0.4 kcal/mol
* C/C=C(\C)O.C=CC(C)C, activation energy 73.4 ± 2.0 kcal/mol   reaction energy 22.9 ± 0.4 kcal/mol
* C=C=O.CCC(C)C(C)C, activation energy 91.8 ± 0.4 kcal/mol   reaction energy 17.2 ± 0.4 kcal/mol  (loss of ketene)